Isomers by computed energy, eV (gas phase, electronic energies; best shapes found; machine-learned potential, ±0.03 eV)

| isomer | energy |
|---|---|
| CC1=NCC2(C1)CC2(C)C | 0.00 |
| C=NC(=C)/C=C/CC(C)C | 0.70 |
| C=N/C(C)=C\C1CC1(C)C | 0.98 |

| isomer | energy |
|---|---|
| CN1CCN=C1/C=N/O | 0.00 |
| CN1CCN/C1=C\N=O | 0.35 |
| CN1CCNC1=C=NO | 1.27 |

| isomer | energy |
|---|---|
| CCN1S[C@@H](N)C[C@@H]1C | 0.00 |
| CCN(S)C(C)CC=N | 0.64 |
| CCN1C(C)C[S+]1[CH-]N | 2.26 |

| isomer | energy |
|---|---|
| C[C@@]1(CS)S[C@H]1CN | 0.00 |
| C=C(CS)C(S)CN | 0.29 |
| C=C(CS)C(N)CS | 0.29 |
| C=C(CS)[C-](S)C[NH3+] | 2.44 |

| isomer | energy |
|---|---|
| C=CCOB(CC)CS | 0.00 |
| CCB(SC)C1COC1 | 1.00 |
| C=C(CO)B(CC)CS | 1.22 |
| CC[B-]1(C2COC2)C[SH+]1 | 1.75 |

| isomer | energy |
|---|---|
| C[C@@H]1[C@@H](F)[C@@H]1C=O | 0.00 |
| CC1=C[C@H](O)[C@@H]1F | 0.24 |
| C/C=C/O/C=C/F | 0.68 |
| C[C@@H]1[C@@H](F)[C@H]2O[C@@H]12 | 0.90 |
| C[C@H]1[CH-][O+]=C[C@@H]1F | 1.65 |